[R]CC(=O)O with ethanol (addition): calculated barriers for 11 substituents R (electronic energies, gas phase; relative to separate molecules; lowest routes found; ±0.5 kcal/mol)

R = isopropenyl: C=C(C)CC(=O)O.CCO → C=C(C)CC(O)(O)OCC

| R | barrier (kcal/mol) | reaction energy (kcal/mol) |
|---|---|---|
| ethynyl | 36 | -3 |
| H | 37 | 0 |
| 2-furyl | 38 | -3 |
| methoxy | 38 | -3 |
| dimethylphosphino | 38 | -1 |
| aminomethyl | 39 | -2 |
| acetamido | 39 | -4 |
| methyl | 39 | 0 |
| isopropyl | 41 | 2 |
| isopropenyl | 41 | -2 |
| fluoromethyl | 42 | 0 |